CC(=O)CC1CO1 with 12 partners: lowest calculated barriers found (gas phase, electronic energies; relative to separate molecules; products in contact; closed-shell steps only; from a machine-learned potential)

hydrazine: C[C@](O)(C[C@H]1CO1)NN, barrier 23.9 ± 0.6 kcal/mol, ΔE -14.3 ± 0.6 kcal/mol
methylenetrimethylphosphorane: C/C(=C/C1CO1)OP(C)(C)(C)C, barrier 9.2 ± 0.8 kcal/mol, ΔE -13.8 ± 0.8 kcal/mol
vinyl alcohol: C[C@](O)(CC=O)C[C@H]1CO1, barrier 20.9 ± 0.4 kcal/mol, ΔE -21.0 ± 0.4 kcal/mol
N,N-dimethylvinylamine: CC(=O)[C@H]([C@H](C)N(C)C)[C@@H]1CO1, barrier 25.9 ± 0.9 kcal/mol, ΔE -19.5 ± 0.8 kcal/mol
hydrogen bromide: C[C@](O)(Br)C[C@H]1CO1, barrier 15.8 ± 0.6 kcal/mol, ΔE -10.9 ± 0.6 kcal/mol
dimethylamine: CN(C)[C@](C)(O)C[C@H]1CO1, barrier 28.6 ± 0.7 kcal/mol, ΔE -10.9 ± 0.7 kcal/mol
ethanol: CCO[C@](C)(O)C[C@H]1CO1, barrier 33.4 ± 0.4 kcal/mol, ΔE -11.7 ± 0.4 kcal/mol
acetic acid: CC(=O)O[C@](C)(O)C[C@@H]1CO1, barrier 8.1 ± 0.4 kcal/mol, ΔE -10.5 ± 0.4 kcal/mol
trimethylphosphine: CC(=O)CC(O)C=P(C)(C)C, barrier 70.2 ± 0.8 kcal/mol, ΔE -13.0 ± 0.8 kcal/mol
nitrone: C=N[O-].CC(=O)CC1C[O+]1C, barrier 81.7 ± 0.8 kcal/mol, ΔE 53.2 ± 0.8 kcal/mol
1-methoxybutadiene: C=C(CC1CO1)OCC/C=C/OC, barrier 50.6 ± 0.5 kcal/mol, ΔE 1.3 ± 0.5 kcal/mol
ammonia: C[C@](N)(O)C[C@H]1CO1, barrier 33.6 ± 0.6 kcal/mol, ΔE -10.0 ± 0.6 kcal/mol